Isomers, calculated energies in eV (electronic energies, gas phase; best shapes found; from a machine-learned potential)

| isomer | energy |
|---|---|
| CSC1=CSC(C)C1 | 0.00 |
| C/C=C/C(=C\S)SC | 0.75 ± 0.03 |
| C=C(C)/C(=C\S)SC | 0.81 ± 0.03 |
| CSC(=C=S)C(C)C | 0.88 ± 0.03 |
| CS[C@]1(C=S)C[C@@H]1C | 1.06 ± 0.03 |

| isomer | energy |
|---|---|
| S=C(Cc1ccco1)c1cccs1 | 0.00 |
| O/C=C\C=C=CC(=S)c1cccs1 | 1.43 ± 0.04 |
| S=CC=C=CC(=S)Cc1ccco1 | 2.08 ± 0.04 |
| S=C1C[C@H]2C=C[C@@H](O2)c2ccsc21 | 2.56 ± 0.04 |
| C1=C[C@H]2C(=C3CC4=C[C@@H]2[C@H](O4)S3)S1 | 3.21 ± 0.04 |

| isomer | energy |
|---|---|
| O=S([O-])Cc1ccco1 | 0.00 |
| [O-]/S(O)=C/c1ccco1 | 1.19 ± 0.03 |
| [O-]/S(O)=C\c1ccco1 | 1.25 ± 0.03 |
| O=S1C/C(=C\C=C/[O-])O1 | 1.62 ± 0.03 |
| C=C1OC=CC1OS[O-] | 1.94 ± 0.03 |
| O=S(O)Cc1cc[c-]o1 | 2.01 ± 0.03 |
| O=S1CC2=C[CH-]C(O2)O1 | 2.86 ± 0.03 |

| isomer | energy |
|---|---|
| CSC(=O)CCl | 0.00 |
| COC(=S)CCl | 0.61 ± 0.02 |
| COC1(Cl)CS1 | 1.17 ± 0.02 |
| CO/C(S)=C\Cl | 1.32 ± 0.02 |
| C=C(OC)SCl | 1.34 ± 0.02 |

| isomer | energy |
|---|---|
| CCCC1CSC1=S | 0.00 |
| CCCC(=C=S)CS | 0.70 ± 0.02 |
| C[C@H]1C[C@]1(C=S)CS | 0.78 ± 0.02 |
| CCCC(C#[S+])C[S-] | 2.41 ± 0.09 |

| isomer | energy |
|---|---|
| C=C(C)C(=S)CC(N)=O | 0.00 |
| C=C/C=C(\S)CC(N)=O | 0.16 ± 0.03 |
| NC(=O)CC(=S)C1CC1 | 0.35 ± 0.03 |
| NC(=O)/C=C(\S)C1CC1 | 0.44 ± 0.03 |
| N=C(O)CC(=S)C1CC1 | 0.91 ± 0.03 |
| NC(=O)CC(S)=C1CC1 | 1.03 ± 0.03 |

| isomer | energy |
|---|---|
| CC(=S)C(F)(F)F | 0.00 |
| C=C(S)C(F)(F)F | 0.06 ± 0.02 |
| CC(F)(F)C(F)=S | 0.22 ± 0.02 |
| CC1(F)SC1(F)F | 0.63 ± 0.02 |
| CC(SF)=C(F)F | 1.25 ± 0.02 |

| isomer | energy |
|---|---|
| CC(C)(C)C(=S)CC(F)(F)F | 0.00 |
| CC(C)(C)C1(C(F)(F)F)CS1 | 0.09 ± 0.03 |
| CC(C)(C)/C(S)=C/C(F)(F)F | 0.11 ± 0.03 |
| CC(C)(C)/C(S)=C\C(F)(F)F | 0.34 ± 0.03 |

| isomer | energy |
|---|---|
| C=C[SiH](C)C=C | 0.00 |
| C=C[Si@H]1C[C@@H]1C | 0.79 ± 0.02 |
| C=C(C)/[SiH]=C\C | 1.10 ± 0.02 |
| C=CC/[SiH]=C/C | 1.22 ± 0.02 |
| C=CC/[SiH]=C\C | 1.22 ± 0.02 |

| isomer | energy |
|---|---|
| CC(C)(S)C(N)=O | 0.00 |
| CC(C)(O)C(N)=S | 0.34 ± 0.02 |
| CC(C)(S)C(=N)O | 0.68 ± 0.02 |
| CC(=S)C(C)(N)O | 0.89 ± 0.02 |
| CC1(C)SC1(N)O | 0.98 ± 0.02 |
| C=C(C)C(N)(O)S | 1.22 ± 0.02 |